Computed barriers and reaction energies (gas phase, no zero-point energy; products apart; from a machine-learned potential, ±0.7 kcal/mol)

CO/C([CH2:1][CH2:3]C=[CH2:4])=[N:2]/CF>>COC(=[CH2:1])[N:2](CF)[CH2:4]C=[CH2:3]
broken C1-C3; formed N2-C4
Ea = 48.5 kcal/mol; ΔE = 13.5 kcal/mol

CO/[C:1](CC[CH:3]=[CH2:4])=N/[CH2:2]F>>CO[C:1]1(/N=[CH:2]\F)CC[CH2:3][CH2:4]1
broken C2-H5; formed C1-C4, C3-H5
Ea = 53.5 kcal/mol; ΔE = -9.7 kcal/mol

C=CCC/C([O:1][CH3:2])=[N:3]\CF>>C=CCCC(=[O:1])[N:3](CF)[CH3:2]
broken O1-C2; formed C2-N3
Ea = 54.9 kcal/mol; ΔE = -18.6 kcal/mol

C=CC[CH2:1]/C(=N\[CH2:2][F:3])OC>>C=CC/[CH:1]=C(\N=[CH2:2])OC.[FH:3]
broken C1-H4, C2-F3; formed F3-H4
Ea = 58.2 kcal/mol; ΔE = 22.9 kcal/mol

C=[CH:4][CH2:3][CH2:1]/C(OC)=[N:2]\CF>>C=[C:4]=[CH2:3].COC(=[CH2:1])[NH:2]CF
broken C1-C3, C4-H5; formed N2-H5
Ea = 79.4 kcal/mol; ΔE = 42.0 kcal/mol